Isomers, calculated energies in kcal/mol (gas phase, electronic energies; best shapes found; from a machine-learned potential, ±0.6 kcal/mol)

isomer,energy
C=C(C(=O)F)C(C)NC,0.0
C=CC(C)(NC)C(=O)F,4.2
C[C@H]1N(C)[C@@]1(C)C(=O)F,10.3
C=NC(C)/C(C)=C(\O)F,13.9
C/C=[N+](C)\C(C)=C(/[O-])F,18.2